Computed reactions, easiest found (electronic energies, gas phase; from a machine-learned potential)

C/C=C(/C)C=N
- C=C/C(C)=C\N: barrier 33.0 ± 0.4 kcal/mol; ΔE 2.0 ± 0.4 kcal/mol  ([1,5] hydrogen shift)
- CC1=CNC1C: barrier 53.1 ± 0.4 kcal/mol; ΔE 18.8 ± 0.4 kcal/mol  (ring closure (ring of 4))
- C=C1[C@H](C)[C@H]1N: barrier 59.2 ± 2.1 kcal/mol; ΔE 27.9 ± 0.4 kcal/mol